[R]C1=CC(=O)OC1=O with hydrazine (addition): computed barriers for 6 substituents R (electronic energies, gas phase; relative to separate molecules; closed-shell steps only; lowest routes found; ±0.03 eV)

R = fluoromethyl: NN.O=C1C=C(CF)C(=O)O1 → NNC1C(=O)OC(O)=C1CF

| R | barrier (eV) | reaction energy (eV) |
|---|---|---|
| chloro | 2.66 | 0.11 |
| methylthio | 2.71 | 0.08 |
| H | 2.89 | 0.17 |
| fluoromethyl | 2.95 | 0.06 |
| oxiranyl | 3.01 | 0.13 |
| hydroxymethyl | 3.05 | 0.01 |